Computed reactions, easiest found (gas phase, electronic energies; reactants and products apart)

# C#CC1ONP1Br

| product | barrier (kcal/mol) | reaction energy (kcal/mol) | kind |
|---|---|---|---|
| BrP1C=C=CON1 | 26.6 ± 0.5 | -2.7 ± 0.5 | [1,3] shift of a group |
| C#CC=O.N=PBr | 37.2 ± 2.1 | -28.2 ± 0.5 | retro-[2+2] cycloaddition |
| Br.C#CC1=PNO1 | 47.9 ± 0.5 | 27.3 ± 0.5 | loss of hydrogen bromide |
| C=C=CP(Br)N=O | 58.0 ± 0.6 | -3.8 ± 2.1 |  |
| C#CC1=[PH](Br)NO1 | 59.5 ± 0.7 | 31.5 ± 0.5 | [1,2] hydrogen shift |

# C#COC=S.C=CC(O)CCl

| product | barrier (kcal/mol) | reaction energy (kcal/mol) | kind |
|---|---|---|---|
| C=C(C/C=C(\O)CCl)OC=S | 31.3 ± 0.8 | -59.7 ± 0.8 | addition |
| C#CO[C@H](S)O[C@H](C=C)CCl | 31.6 ± 0.8 | -11.0 ± 0.8 | addition |
| O=C=C[C@H](CC=S)[C@@H](O)CCl | 36.3 ± 0.9 | -60.6 ± 0.8 |  |
| C=CC(CCl)OC(=C)OC=S | 43.2 ± 0.8 | -42.9 ± 0.8 | addition |
| C=CC(CCl)OC[C]OC=S | 60.1 ± 0.8 | 14.2 ± 0.8 | addition |